Calculated reaction energies (gas phase, no zero-point energy; products apart; closed-shell steps only)

reaction, reaction energy (eV)
C/N=C1\C(=C\N)C1C(C)=O>>C=NC1=C(CN)C1C(C)=O,0.54 ± 0.03
C/N=C1\C(=C\N)C1C(C)=O>>CN1C2=C3[C@H]2[C@@]1(C)O[C@H]3N,2.94 ± 0.03
C/N=C1\C(=C\N)C1C(C)=O>>C/N=C1C=C/1C=N.CC=O,1.68 ± 0.03
C=C(C)/N=C\C#N>>CC1=NC(C#N)C1,-0.03 ± 0.02
C=C(C)/N=C\C#N>>C=C1CC(=N)C=N1,-0.35 ± 0.02
C=C(C)/N=C\C#N>>CC1=CC(=N)C=N1,-0.33 ± 0.02
CS(=O)(=O)C1C[NH+]1[B-](F)(F)F>>CS(=O)(=O)C(F)CNB(F)F,0.35 ± 0.03
CS(=O)(=O)C1C[NH+]1[B-](F)(F)F>>CS(=O)(=O)C(CF)NB(F)F,0.29 ± 0.03
CS(=O)(=O)C1C[NH+]1[B-](F)(F)F>>C=S(=O)(O)C1C[NH+]1[B-](F)(F)F,2.06 ± 0.03
CS(=O)(=O)C1C[NH+]1[B-](F)(F)F>>C=[N+](C=S(C)(=O)O)[B-](F)(F)F,1.38 ± 0.03
CS(=O)(=O)C1C[NH+]1[B-](F)(F)F>>CS(=O)(O)=C1C[NH+]1[B-](F)(F)F,2.23 ± 0.03
ClCOBr>>Br.O=CCl,-1.29 ± 0.02
CC[C@H]1OC[C@H](C)OC1=O>>C=CCOC(CC)C(=O)O,0.50 ± 0.02
CC[C@H]1OC[C@H](C)OC1=O>>C/C=C\OC(CC)C(=O)O,0.32 ± 0.02
C=C1[C@H](C)OC[C@@H](C)C1(C)C>>C/C=C(\C)C(C)(C)C(C)C=O,0.17 ± 0.02
C=C1[C@H](C)OC[C@@H](C)C1(C)C>>C/C=C(/C)C(C)(C)C(C)C=O,0.32 ± 0.02
C=C1[C@H](C)OC[C@@H](C)C1(C)C>>C=C(C)C(C)(C)C(=C)C(C)O,0.56 ± 0.02
C=C1[C@H](C)OC[C@@H](C)C1(C)C>>C=CCOC(C)C(=C)C(C)C,0.97 ± 0.02
C#CC(C)(CO)SC#N>>CC(=C=CN=C=S)CO,-0.23 ± 0.03
C#CC(C)(CO)SC#N>>C#C/C(C)=C/O.N=C=S,0.42 ± 0.03
C#CC(C)(CO)SC#N>>C=C=C(C)SC#N.C=O,0.79 ± 0.03
C#CC(C)(CO)SC#N>>C#CC1(C)COC(=N)S1,-0.35 ± 0.03
C=C1C(C)=C=CNC1C>>C=C1[C@H]2C[C@@H]3[C@H](N2)[C@]13C,-1.60 ± 0.03
C=C1C(C)=C=CNC1C>>C=CC(C)/N=C\C#CC,-0.36 ± 0.03